Calculated reactions, lowest barriers found (gas phase, electronic energies; reactants and products apart; closed-shell steps only; from a machine-learned potential)

{"reactant": "C=CCc1ccnc(CO)n1", "reactions_kcal_mol": [{"product": "C=C/C=C1/C=CN=C(CO)N1", "barrier": 68, "reaction_energy": 11, "error": 1, "type": "[1,3] hydrogen shift"}, {"product": "OCC1=N[C@]23C=CN1C[C@@H]2C3", "barrier": 74, "reaction_energy": 72, "error": 1}, {"product": "C=CCC1=N/C(=C/O)N=CC1", "barrier": 74, "reaction_energy": 19, "error": 1, "type": "[1,5] hydrogen shift"}, {"product": "C=CCc1ccncn1.C=O", "barrier": 113, "reaction_energy": 24, "error": 1, "type": "loss of formaldehyde"}]}

{"reactant": "BCC(C)=O.F[C@H]1O[C@H]2P[C@@H]12", "reactions_kcal_mol": [{"product": "BC[C@@H](C)OP1[C@H]2[C@@H](F)O[C@H]21", "barrier": 52, "reaction_energy": -18, "error": 1, "type": "addition"}, {"product": "BC[C@H](C)OP1[C@H]2[C@@H](F)O[C@H]21", "barrier": 57, "reaction_energy": -18, "error": 1, "type": "addition"}]}

{"reactant": "OB(O)c1nccc(C2CO2)n1", "reactions_kcal_mol": [{"product": "CC(=O)c1ccnc(B(O)O)n1", "barrier": 63, "reaction_energy": -28, "error": 2}, {"product": "OB(O)C1=NC=C/C(=C2/CO2)N1", "barrier": 78, "reaction_energy": 29, "error": 1, "type": "[1,3] hydrogen shift"}]}

{"reactant": "CC#Cc1nccc(OC(F)(F)F)n1", "reactions_kcal_mol": [{"product": "C=C=C=C1N=C(OC(F)(F)F)C=CN1", "barrier": 64, "reaction_energy": 28, "error": 1, "type": "[1,5] hydrogen shift"}]}

{"reactant": "CN(N)C=C=O.FCC12CP1N2", "reactions_kcal_mol": [{"product": "CN(N)C([C-]=O)[NH+]1P2CC12CF", "barrier": 38, "reaction_energy": 30, "error": 1, "type": "addition"}]}

{"reactant": "CC(C)c1nccc(C2CCC2)n1", "reactions_kcal_mol": [{"product": "C[C@H]1C[C@]12N=CCC(C1CCC1)=N2", "barrier": 75, "reaction_energy": 37, "error": 1}]}

{"reactant": "C[Si](C)(C)c1ccnc(Br)n1", "reactions_kcal_mol": [{"product": "Brc1ncccn1.C=[Si](C)C", "barrier": 92, "reaction_energy": 54, "error": 1}, {"product": "C[Si](C)(C)C1=NC(Br)=N[C]C1", "barrier": 98, "reaction_energy": 72, "error": 1, "type": "[1,2] hydrogen shift"}, {"product": "C[Si](C)(C)C1=C=CNC(Br)=N1", "barrier": 124, "reaction_energy": 60, "error": 1}]}

{"reactant": "OSC1=CNNN=C1O", "reactions_kcal_mol": [{"product": "OSC1[CH-][NH+]=NN=C1O", "barrier": 42, "reaction_energy": 8, "error": 1, "type": "hydrogen shift"}, {"product": "OSC1=C(O)NNN=C1", "barrier": 55, "reaction_energy": -1, "error": 1, "type": "[1,5] hydrogen shift"}, {"product": "O.Oc1n[nH]ncc1=S", "barrier": 55, "reaction_energy": -32, "error": 1, "type": "loss of water"}]}

{"reactant": "CC[C@H]1OCC[C@@]1(CC)OC", "reactions_kcal_mol": [{"product": "C/C=C/C(CC)(CCO)OC", "barrier": 68, "reaction_energy": 10, "error": 1}, {"product": "C=C[C@@](CC)(OC)[C@H](O)CC", "barrier": 83, "reaction_energy": 12, "error": 1}, {"product": "CCCC(CC)(CC=O)OC", "barrier": 88, "reaction_energy": 0, "error": 2}, {"product": "CC[C-]1OCCC1(CC)[OH+]C", "barrier": 109, "reaction_energy": 108, "error": 1, "type": "[1,3] hydrogen shift"}, {"product": "CC.CCC1OCC=C1OC", "barrier": 111, "reaction_energy": 18, "error": 1, "type": "loss of ethane"}, {"product": "C=COC(CC)[C-](CC)[OH+]C", "barrier": 117, "reaction_energy": 95, "error": 1}]}

{"reactant": "O=C(O)CP.S=C1CCO1", "reactions_kcal_mol": [{"product": "O=C(O)C[PH2]1SC12CCO2", "barrier": 19, "reaction_energy": 15, "error": 1, "type": "[2+1] cycloaddition"}, {"product": "O=C(CP)OSC1CCO1", "barrier": 59, "reaction_energy": 15, "error": 1, "type": "addition"}, {"product": "O=C(O)CPC(=S)CCO", "barrier": 66, "reaction_energy": -22, "error": 1}]}

{"reactant": "C=Cc1nccc(NC(C)=O)n1", "reactions_kcal_mol": [{"product": "C=Cc1ncc/c(=N\\C(C)=O)[nH]1", "barrier": 45, "reaction_energy": 15, "error": 1, "type": "[1,3] hydrogen shift"}, {"product": "C=Cc1nccc(/N=C(\\C)O)n1", "barrier": 48, "reaction_energy": 13, "error": 1, "type": "[1,3] hydrogen shift"}]}

{"reactant": "C[Si](C)(C)c1nccc(C(N)=O)n1", "reactions_kcal_mol": [{"product": "C[Si](C)(C)c1nccc(C(=N)O)n1", "barrier": 49, "reaction_energy": 13, "error": 1, "type": "[1,3] hydrogen shift"}]}